Calculated start, saddle point and product (gas phase, electronic energies; ±0.3 kcal/mol)

C#CC1C=CCCC1 → C=C1[C@H]2C=CCC[C@@H]12

Reactant (Å):
C -0.53 0.82 -1.46
C 0.43 1.26 -0.65
C 0.66 0.70 0.73
C -0.54 -0.14 1.20
C -0.98 -1.09 0.09
C -1.47 -0.30 -1.12
C 1.90 -0.08 0.76
C 2.91 -0.75 0.77
H -0.65 1.29 -2.43
H 1.09 2.05 -0.98
H 0.79 1.54 1.42
H -0.27 -0.68 2.10
H -1.36 0.54 1.44
H -1.76 -1.75 0.45
H -0.13 -1.71 -0.19
H -2.46 0.10 -0.93
H -1.57 -0.97 -1.98
H 3.79 -1.34 0.78

Transition state (Å), 52.8 kcal/mol above it:
C -0.51 0.85 -1.30
C 0.21 1.55 -0.38
C 0.64 0.89 0.87
C -0.51 0.03 1.42
C -1.04 -0.97 0.37
C -0.82 -0.51 -1.06
C 1.74 -0.05 0.42
C 1.73 -0.98 -0.47
H -0.69 1.27 -2.28
H 0.61 2.52 -0.62
H 0.99 1.60 1.62
H -0.18 -0.51 2.31
H -1.31 0.70 1.72
H -2.11 -1.11 0.52
H -0.58 -1.95 0.51
H -1.35 -1.07 -1.83
H 0.69 -0.93 -1.15
H 2.35 -1.83 -0.65

Product (Å), at 2.8 kcal/mol:
C -0.84 0.68 -1.32
C 0.39 1.15 -0.63
C 0.55 0.74 0.85
C -0.58 -0.06 1.45
C -1.24 -1.01 0.45
C -1.59 -0.31 -0.83
C 1.40 0.17 -0.20
C 2.34 -0.68 -0.56
H -1.11 1.16 -2.25
H 0.74 2.14 -0.90
H 1.00 1.49 1.49
H -0.22 -0.63 2.31
H -1.33 0.64 1.82
H -2.12 -1.46 0.89
H -0.55 -1.83 0.23
H -2.47 -0.64 -1.37
H 2.64 -0.78 -1.59
H 2.84 -1.29 0.18

Changing bonds at start, saddle and product (Å; atoms numbered as listed): C6–H17 1.09, 1.57, 4.32; C2–C7 2.44, 2.36, 1.48; C8–H17 5.26, 1.24, 1.08